Isomers by computed energy, eV (electronic energies, gas phase; best shapes found; ±0.03 eV)

CC1=NCOC1CC=O  0.00
C=NC(C)C(=O)CC=O  0.36
C=C1NCOC1CC=O  0.49
CC(/C=C/C=O)=N/CO  0.57
C=N/C(C)=C(\O)CC=O  0.73
C=NC(=C)C(O)CC=O  0.75
C=C1[C@H]2C[C@@H](O)N1CO2  0.81
C=C1C2CCON1CO2  2.30

Cn1nc[nH]c1=O  0.00
Cn1ncnc1O  0.28
C[NH+]1N=CN=C1[O-]  1.26
C/N=N/CN=C=O  1.43
[C-]#[N+]N(C)C(N)=O  1.79

CC(C)(C)O[N+](=O)/C=C\F  0.00
CC(C)(C)OC(F)C=[N+]=O  0.04
CC(C)(C)/[O+]=N\O/C=C\F  0.60

CC(=O)/C(NN)=C(\C)O  0.00
C[C@H]1OC[C@@H](O)/C1=N\N  0.25
CC1=C(NN)C(O)CO1  0.57
CO/C(C)=C(\C=O)NN  0.99